Computed reactions and their energies (gas phase, no zero-point energy; products apart; closed-shell steps only; from a machine-learned potential, ±3 kJ/mol)

reactant: CC[CH:1](CC(C)C)[CH2:2][NH2:3]
product: CC[C:1](CC(C)C)=[CH2:2].[NH3:3]
bonds: broken C1–H4, C2–N3; formed N3–H4
reaction energy: 49 kJ/mol

reactant: CC(C)C[CH:3](CN)[CH2:2][CH3:1]
product: CC(C)C[C:3](CN)=[CH2:2].[CH4:1]
bonds: broken C1–C2, C3–H4; formed C1–H4
reaction energy: 77 kJ/mol